Computed activation energies (electronic energies, gas phase; relative to separate molecules; closed-shell steps only; machine-learned potential)

**CP1CC(CN)=NCN1**
1. C=NC(=C)CN.CP=N; barrier 2.12 ± 0.03 eV  (retro-[4+2] cycloaddition)
2. C=PNCNC(=C)CN; barrier 2.52 ± 0.03 eV
3. CP1C=C(CN)[N-]C[NH2+]1; barrier 2.60 ± 0.03 eV  (hydrogen shift)
4. C=C(CN)NC/N=P\C; barrier 2.84 ± 0.03 eV
5. C=N/C(=C\N)CP(C)N; barrier 3.35 ± 0.03 eV
6. CPC/C(CN)=N\C=N; barrier 3.60 ± 0.09 eV
7. C/P=N/C/N=C(\C)CN; barrier 4.07 ± 0.03 eV
8. C/P=N\C/N=C(\C)CN; barrier 4.23 ± 0.03 eV
**C=C=CC=O.C=CO**
1. C=C(CC=O)CC=O; barrier 0.77 ± 0.01 eV  (addition)
2. C=C1C=COCC1O; barrier 1.20 ± 0.01 eV  ([4+2] cycloaddition)
3. O=C/C=C/CCC=O; barrier 1.43 ± 0.02 eV  (addition)
4. C=CC(C=O)CC=O; barrier 1.44 ± 0.01 eV  (addition)
5. CC(O)CC#CC=O; barrier 1.83 ± 0.01 eV  (addition)
6. C#CC(C=O)CCO; barrier 1.90 ± 0.01 eV  (addition)
**C=C=C(N)OC.CSC(Cl)CBr**
1. CO/C(N)=C(\CSC)C(Cl)CBr; barrier 3.21 ± 0.04 eV
**NOC1=C(P)CCC1**
1. NOC1(C=P)CCC1; barrier 3.04 ± 0.02 eV
**C=C=CF.[SiH4]**
1. C=C([SiH3])CF; barrier 1.86 ± 0.02 eV  (addition)
2. F/C=C/C[SiH3]; barrier 1.96 ± 0.02 eV  (addition)
3. C=CC(F)[SiH3]; barrier 2.04 ± 0.02 eV  (addition)
4. C/C([SiH3])=C\F; barrier 2.09 ± 0.09 eV  (addition)
5. C=C=C.F[SiH3]; barrier 2.42 ± 0.02 eV
**BrCC1C=CN1.OC#CCP**
1. O=C=C(CP)[C@@H]1C[C@@H](CBr)N1; barrier 0.27 ± 0.03 eV  (addition)
2. BrCC1C=CN1.O=C=CCP; barrier 0.39 ± 0.03 eV  (hydrogen shift, carried by another molecule)
3. PCC#CO[C@@H]1C[C@@H](CBr)N1; barrier 0.66 ± 0.04 eV  (addition)
4. O=C=C(CP)[C@@H]1CN[C@H]1CBr; barrier 0.90 ± 0.03 eV  (addition)
**C=C=CS(C)=O.NN**
1. [CH2-]/C(=C\[S+](C)O)NN; barrier 0.51 ± 0.02 eV  (addition)
**C=C=CC(=O)O.CC(=O)O**
1. C=C=CC(=O)OC(C)(O)O; barrier 0.69 ± 0.02 eV  (addition)
**CCC(O)OC(C)=O**
1. CC(=O)O.CCC=O; barrier 0.92 ± 0.01 eV  (loss of acetic acid)
2. C=C(O)OC(O)CC; barrier 3.19 ± 0.01 eV  ([1,3] hydrogen shift)
3. C/C=C/OC(C)=O.O; barrier 3.44 ± 0.01 eV  (loss of water)
**CC1(C(O)(Cl)ON)CCC1**
1. CC1(C(=O)ON)CCC1.Cl; barrier 0.76 ± 0.03 eV  (loss of hydrogen chloride)
2. C[C@@]1(Cl)CCC[C@]1(O)ON; barrier 2.08 ± 0.03 eV
**C#CCC(O)[SiH3]**
1. C=C=C.O=C[SiH3]; barrier 1.93 ± 0.02 eV
2. C#CCC[SiH2]O; barrier 2.58 ± 0.02 eV
3. C#C/C=C/[SiH3].O; barrier 2.79 ± 0.02 eV  (loss of water)
4. C=C=C.OC=[SiH2]; barrier 2.87 ± 0.02 eV
5. C=C1CC([SiH3])O1; barrier 3.37 ± 0.02 eV
6. C#CC.O=C[SiH3]; barrier 4.07 ± 0.02 eV
**C=C/N=C1\BOC1(C)F**
1. C=C/N=C(\BF)C(C)=O; barrier 1.52 ± 0.03 eV
2. C=C/N=C1\BOC1=C.F; barrier 2.95 ± 0.03 eV  (loss of hydrogen fluoride)